Computed reactions and their energies (gas phase, no zero-point energy; closed-shell steps only; ±0.6 kcal/mol)

# C/N=C/C(N)=O
1. C/[NH+]=C/C(=N)[O-]; energy change +31.9 kcal/mol

---

# C/N=C\c1ccc(Cl)cc1
1. C=[NH+][CH-]c1ccc(Cl)cc1; energy change +24.6 kcal/mol